[1,5] shift of a group, calculated barrier and reaction energy (electronic energies, gas phase; closed-shell steps only; from a machine-learned potential)

barrier, reaction energy in eV
- CCCC(=O)C1=COO1 → CCCC1=C(C=O)OO1: 1.09 ± 0.09, 0.00 ± 0.02
- CC([O-])C1CCC1 → [CH2-]C[C@H]1CO[C@@H]1C: 2.35 ± 0.02, +1.70 ± 0.09
- C=C(O)C1=C(C(C)C)C1 → C/C=C1\C\C1=C(/O)CC: 3.23 ± 0.02, -0.18 ± 0.02
- C/N=C/C(C)=C(/C)SC → CC(=S)/C(C)=C\N(C)C: 2.82 ± 0.03, +0.27 ± 0.03
- C1=CC2(CC2)N=C1 → C1=CN2CCC2=C1: 1.45 ± 0.02, +0.16 ± 0.02
- CC/C=C(\N=N)C(C)(N)CC → C=C/C(=N\NC)C(C)(N)CC: 2.67 ± 0.03, -0.05 ± 0.03
- CC(=C=C(F)N=O)CO → CC#C/C(F)=N\OCO: 2.29 ± 0.03, -0.73 ± 0.03
- C/C(CO)=N\SC=C=C=S → C/C(CO)=N/SC#CC=S: 2.53 ± 0.10, +0.50 ± 0.03
- CC1=C(Cl)C(=S)CO1 → CC(=O)/C(Cl)=C1\CS1: 1.36 ± 0.03, +0.66 ± 0.02
- CC(=C=C(F)N=O)CO → CO/N=C(/F)C#CCO: 2.84 ± 0.03, -0.15 ± 0.03
- C/C=C/C(=C=C=S)OC → C/C=C/C(=O)C#CSC: 2.66 ± 0.03, -0.25 ± 0.03
- C=CC#CSC#N → N#CCC=C=C=S: 2.38 ± 0.02, -0.42 ± 0.02